Calculated relative energies of isomers, kcal/mol (electronic energies, gas phase; best shapes found; ±0.6 kcal/mol)

| isomer | energy |
|---|---|
| C/C(=C/Cl)P(C)C | 0 |
| C=C(CCl)P(C)C | 1 |
| CP(C)C1(Cl)CC1 | 5 |

---

| isomer | energy |
|---|---|
| C/C=C1\CC[C@H](O)[C@H]1CN | 0 |
| CC[C@H]1CC=CO[C@H]1CN | 2 |
| CC/C(=C/CN)CCC=O | 9 |
| CC/C(=C/CN)[C@H]1C[C@@H]1O | 25 |

---

| isomer | energy |
|---|---|
| C=C/C(C)=C(\N)CC=O | 0 |
| C=CC(=C)C1(N)CCO1 | 16 |
| NC1(C2=CCC2)CCO1 | 26 |

---

| isomer | energy |
|---|---|
| S=C=NCBr | 0 |
| N=CC(=S)Br | 14 |
| S=C/N=C\Br | 16 |
| N=C1SC1Br | 21 |
| S=C1NC1Br | 34 |
| SC1=NC1Br | 34 |

---

| isomer | energy |
|---|---|
| N=CNCCN | 0 |
| N/C=N/CCN | 1 |
| NC1NCCN1 | 2 |

---

| isomer | energy |
|---|---|
| CO/C(CC(=N)Cl)=N\SS | 0 |
| COC1(Cl)CC(=N)N1SS | 3 |
| COC(C)(Cl)N(C#N)SS | 5 |
| COC1(Cl)CC(N)=[N+]1S[S-] | 12 |
| COC(Cl)(CC#N)/N=[SH]/S | 24 |